Calculated reactions, lowest barriers found (electronic energies, gas phase; relative to separate molecules; products apart, ions in contact; closed-shell steps only; machine-learned potential)

reactant: N[C@@]1(F)N[C@H]1CP
product: F.NC1=NC1CP
barrier: 1.83 ± 0.02 eV
reaction energy: 0.72 ± 0.02 eV

reactant: N[C@@]1(F)N[C@H]1CP
product: N=C(F)C(N)CP
barrier: 2.01 ± 0.02 eV
reaction energy: -0.73 ± 0.02 eV

reactant: N[C@@]1(F)N[C@H]1CP
product: F.N=C1NC1CP
barrier: 2.14 ± 0.02 eV
reaction energy: 1.01 ± 0.02 eV

reactant: N[C@@]1(F)N[C@H]1CP
product: N=C(N)C(F)CP
barrier: 2.35 ± 0.02 eV
reaction energy: -0.85 ± 0.02 eV

reactant: N[C@@]1(F)N[C@H]1CP
product: FC1=NC1CP.N
barrier: 2.77 ± 0.02 eV
reaction energy: 1.43 ± 0.02 eV

reactant: N[C@@]1(F)N[C@H]1CP
product: N/C(F)=N/CCP
barrier: 2.81 ± 0.02 eV
reaction energy: -0.83 ± 0.02 eV

reactant: N[C@@]1(F)N[C@H]1CP
product: NC(N)(F)/C=C/P
barrier: 2.86 ± 0.02 eV
reaction energy: -0.64 ± 0.02 eV

reactant: N[C@@]1(F)N[C@H]1CP
product: N=C(F)NCCP
barrier: 3.73 ± 0.02 eV
reaction energy: -0.94 ± 0.02 eV

* * *

reactant: COC1(O)CN[SiH2]C1
product: CO.O=C1CN[SiH2]C1
barrier: 1.90 ± 0.02 eV
reaction energy: 0.52 ± 0.02 eV

reactant: COC1(O)CN[SiH2]C1
product: COC1=C[SiH2]NC1.O
barrier: 2.75 ± 0.03 eV
reaction energy: 0.51 ± 0.02 eV

reactant: COC1(O)CN[SiH2]C1
product: COC1=CN[SiH2]C1.O
barrier: 2.89 ± 0.02 eV
reaction energy: 0.74 ± 0.02 eV

reactant: COC1(O)CN[SiH2]C1
product: CO.OC1=CN[SiH2]C1
barrier: 3.06 ± 0.02 eV
reaction energy: 0.97 ± 0.02 eV

reactant: COC1(O)CN[SiH2]C1
product: COC(=O)CN[SiH2]C
barrier: 3.11 ± 0.02 eV
reaction energy: -0.52 ± 0.02 eV

* * *

reactant: COCOC[NH2+]C(C)=O
product: C=[NH2+].COCOC(C)=O
barrier: 1.27 ± 0.03 eV
reaction energy: -0.27 ± 0.03 eV

reactant: COCOC[NH2+]C(C)=O
product: COC[OH+]CNC(C)=O
barrier: 1.58 ± 0.03 eV
reaction energy: 0.62 ± 0.03 eV

reactant: COCOC[NH2+]C(C)=O
product: COCOC/[NH+]=C(/C)O
barrier: 2.17 ± 0.03 eV
reaction energy: -0.68 ± 0.03 eV

* * *

reactant: C/C=C/C(C)(C#N)C#CSC
product: C=C[C@@H]1/C(=C/SC)[C@@]1(C)C#N
barrier: 2.30 ± 0.03 eV
reaction energy: -0.03 ± 0.03 eV

reactant: C/C=C/C(C)(C#N)C#CSC
product: C=C/C=C(\C)C#CSC.[C-]#[NH+]
barrier: 2.88 ± 0.03 eV
reaction energy: 1.51 ± 0.03 eV

* * *

reactant: C#CC(C)(C)C.CC(C)SC=O
product: C=C(C(C)(C)C)C(C)(C)SC=O
barrier: 3.38 ± 0.09 eV
reaction energy: -1.10 ± 0.04 eV

* * *

reactant: CCOC=C=C1C=NC1O
product: CCOC=C=C=C/N=C/O
barrier: 1.10 ± 0.03 eV
reaction energy: -0.47 ± 0.03 eV

reactant: CCOC=C=C1C=NC1O
product: CCOCC#C/C=N\C=O
barrier: 1.86 ± 0.03 eV
reaction energy: -0.63 ± 0.03 eV

reactant: CCOC=C=C1C=NC1O
product: C#C[C@@H]1C=N[C@H]1O.CC=O
barrier: 2.29 ± 0.03 eV
reaction energy: 0.32 ± 0.03 eV

reactant: CCOC=C=C1C=NC1O
product: CCOC=C=C(C=N)C=O
barrier: 2.37 ± 0.03 eV
reaction energy: -0.83 ± 0.03 eV

* * *

reactant: O=C1[C@@H]2N[Si@H]12.OCC=S
product: O=C=CN[SiH-][OH+]CC=S
barrier: 0.10 ± 0.03 eV
reaction energy: -0.90 ± 0.03 eV

reactant: O=C1[C@@H]2N[Si@H]12.OCC=S
product: O=C=C/[NH+]=[Si-]/OCC=S.[H][H]
barrier: 1.24 ± 0.03 eV
reaction energy: -1.63 ± 0.03 eV

* * *

reactant: C[C@@H]1OC[C@@H]1S
product: C=CC(S)CO
barrier: 2.76 ± 0.02 eV
reaction energy: -0.33 ± 0.02 eV

reactant: C[C@@H]1OC[C@@H]1S
product: C=CS.CC=O
barrier: 2.76 ± 0.02 eV
reaction energy: 0.21 ± 0.02 eV

reactant: C[C@@H]1OC[C@@H]1S
product: C/C=C\S.C=O
barrier: 2.77 ± 0.02 eV
reaction energy: 0.46 ± 0.02 eV

reactant: C[C@@H]1OC[C@@H]1S
product: CCOCC=S
barrier: 2.97 ± 0.02 eV
reaction energy: 0.05 ± 0.02 eV

reactant: C[C@@H]1OC[C@@H]1S
product: COC(C)C=S
barrier: 3.11 ± 0.02 eV
reaction energy: 0.00 ± 0.02 eV

reactant: C[C@@H]1OC[C@@H]1S
product: CC1[OH+]C[C-]1S
barrier: 3.75 ± 0.02 eV
reaction energy: 3.33 ± 0.02 eV

reactant: C[C@@H]1OC[C@@H]1S
product: C[C@H]1C[C@@H](S)O1
barrier: 4.05 ± 0.02 eV
reaction energy: -0.16 ± 0.02 eV